Computed reactant, transition state and product (gas phase, electronic energies; ±2 kJ/mol)

C=CC/C(N)=N/C → C=C/C=C(\N)NC ([1,3] hydrogen shift)

Reactant (Å):
C 2.8 0.5 0.6
C 1.6 0.3 1.0
C 0.4 1.0 0.6
C -0.6 0.1 -0.1
N -0.1 -0.6 -1.2
N -1.8 0.1 0.3
C -2.7 -0.7 -0.5
H 3.0 1.3 -0.2
H 3.7 -0.1 0.9
H 1.4 -0.5 1.8
H 0.7 1.8 -0.1
H -0.1 1.5 1.4
H -0.6 -1.3 -1.6
H 0.9 -0.7 -1.2
H -2.5 -1.8 -0.4
H -2.7 -0.5 -1.6
H -3.7 -0.6 -0.1

Transition state (Å), 242 kJ/mol above it:
C 3.0 1.0 0.9
C 1.8 0.3 0.8
C 0.5 0.8 0.3
C -0.4 -0.2 -0.3
N -0.1 -1.2 -1.2
N -1.6 0.1 0.1
C -2.8 -0.4 -0.4
H 3.0 2.0 0.5
H 3.8 0.6 1.4
H 1.8 -0.7 1.3
H 0.6 1.7 -0.3
H -0.9 0.9 0.8
H -0.7 -1.9 -1.4
H 0.9 -1.3 -1.4
H -2.9 -1.5 -0.3
H -2.8 -0.2 -1.5
H -3.6 0.1 0.0

Product (Å), at 25 kJ/mol:
C 3.1 1.0 0.4
C 2.0 0.2 0.3
C 0.7 0.6 0.3
C -0.4 -0.2 0.1
N -0.3 -1.6 -0.2
N -1.7 0.2 0.3
C -2.7 -0.1 -0.8
H 2.9 2.1 0.4
H 4.1 0.7 0.4
H 2.3 -0.9 0.3
H 0.4 1.7 0.4
H -1.7 1.2 0.6
H -0.9 -2.2 0.4
H 0.6 -1.9 -0.2
H -2.8 -1.2 -0.9
H -2.3 0.3 -1.7
H -3.6 0.4 -0.5

Bond lengths, start to saddle to product (Å; atoms in order): C3–H12 1.09, 1.57, 2.48; N6–H12 2.45, 1.27, 1.01


CC/C(C)=N/C(C)S → CC/C(C)=[NH+]/C(C)[S-] ([1,3] hydrogen shift)

Reactant (Å):
C -0.6 1.8 1.9
C -1.1 0.4 1.6
C -0.5 -0.3 0.5
C -1.0 -1.7 0.2
N 0.4 0.3 -0.2
C 1.0 -0.4 -1.3
C 1.1 0.5 -2.5
S 2.7 -0.9 -0.9
H -1.1 2.3 2.7
H -0.7 2.4 1.0
H 0.5 1.8 2.1
H -1.0 -0.2 2.5
H -2.2 0.5 1.4
H -1.5 -1.8 -0.7
H -1.7 -2.0 1.0
H -0.2 -2.4 0.2
H 0.5 -1.3 -1.6
H 1.7 1.4 -2.2
H 0.1 0.8 -2.8
H 1.6 0.0 -3.3
H 2.4 -1.6 0.2

Transition state (Å), 134 kJ/mol above it:
C 0.4 1.2 2.4
C -0.8 0.9 1.5
C -0.5 0.0 0.3
C -1.7 -0.3 -0.5
N 0.7 -0.3 0.1
C 1.3 -1.0 -1.0
C 0.6 -1.2 -2.3
S 2.7 0.2 -1.1
H 0.1 1.9 3.2
H 1.2 1.8 1.9
H 0.8 0.3 2.8
H -1.6 0.5 2.1
H -1.2 1.9 1.1
H -1.7 0.3 -1.4
H -2.6 -0.1 0.0
H -1.7 -1.4 -0.8
H 1.7 -2.0 -0.7
H 0.2 -0.2 -2.7
H -0.2 -1.9 -2.3
H 1.3 -1.5 -3.1
H 1.8 0.3 0.3

Product (Å), at 90 kJ/mol:
C 0.3 0.9 2.6
C -0.8 1.0 1.5
C -0.5 0.2 0.2
C -1.5 0.3 -0.8
N 0.7 -0.3 0.1
C 1.4 -0.9 -1.1
C 0.5 -1.6 -2.1
S 2.3 0.6 -1.7
H 0.0 1.5 3.4
H 1.2 1.4 2.2
H 0.5 -0.1 2.9
H -1.7 0.6 1.9
H -1.0 2.0 1.2
H -1.1 0.8 -1.7
H -2.4 0.8 -0.5
H -1.8 -0.7 -1.2
H 2.1 -1.6 -0.7
H -0.0 -0.9 -2.7
H -0.1 -2.3 -1.7
H 1.2 -2.1 -2.8
H 1.3 -0.2 0.8

Bond lengths, start to saddle to product (Å; atoms in order): S8–H21 1.34, 1.68, 2.80; N5–H21 2.78, 1.26, 1.01